Hydrogen transfer between molecules, calculated barrier and reaction energy (electronic energies, gas phase; relative to the pair in contact; products in contact; from a machine-learned potential, ±0.6 kcal/mol)

(barrier, reaction energy; kcal/mol)
CP(C)CC#N.[F-] | CP(C)[CH-]C#N.F | 0.4 | -1.3
C[Si](C)(C)CC#N.[F-] | C[Si](C)(C)[CH-]C#N.F | 1.4 | -0.1
CCCC#N.[OH-] | CC[CH-]C#N.O | 1.6 | -4.2
CCCC#N.C[O-] | CC[CH-]C#N.CO | 2.2 | -1.3
C[O-].N#CCCc1ccccc1 | CO.N#C[CH-]Cc1ccccc1 | 2.7 | 0.0
CS(=O)(=O)CC#N.[C-]#N | C#N.CS(=O)([O-])=CC#N | 6.3 | 0.3
N#CCc1ccco1.[F-] | F.N#C[CH-]c1ccco1 | 9.4 | -1.9
C=CCCC#N.[CH2-]C#N | CC#N.[CH2-]/C=C\CC#N | 14.9 | 4.0
CC#CCC#N.[CH2-]C#N | CC#N.[CH2-]C#CCC#N | 17.9 | 0.5
C=C[O-].C[Si](C)(C)CC#N | CC=O.C[Si](C)(C)[CH-]C#N | 18.7 | 3.3
C=[N+]([O-])[O-].CC#CCN=[N+]=[N-] | CC#C/C=N\N=[N-].C[N+](=O)[O-] | 21.7 | 15.5
COC(=O)CC#N.[Br-] | Br.CO/C([O-])=C\C#N | 28.7 | 26.8
COCCC#N.[CH2-]C#N | CC#N.[CH2-]OCCC#N | 29.0 | 27.9
CC#[O+].N#CCC(F)(F)F | C=C=O.[NH+]#CCC(F)(F)F | 31.5 | 21.8
N#CCO.O=[N+]=O | N#CC=[OH+].O=NO | 50.6 | 11.7